Isomers, calculated energies in kJ/mol (electronic energies, gas phase; best shapes found; machine-learned potential)

FCC1=NNCC1 < FCC1CCN=N1 < F/C=C1\CCNN1 < C=CC(CF)N=N < C=[NH+][N-]C(=C)CF < FCC1=CC[NH2+][N-]1
0, 11 ± 2, 64 ± 2, 109 ± 2, 158 ± 2, 163 ± 2

CC1[SiH2]NC(=O)OS1 < CC([SiH2]N=C=O)SO < OSC1CC(O)=N[SiH2]1
0, 4 ± 2, 53 ± 2

C=CN([SiH3])CC(C)=N < CC(=N)CN1CC1[SiH3] < CC(=N)C[NH+]1CC1[SiH2-]
0, 112 ± 2, 285 ± 3

C=C1CN[C@H]([C@](C)(N)CO)O1 < C#CCN[C@@H](O)[C@](C)(N)CO < C=C1CN1[C@@H](O)[C@](C)(N)CO < C#CCN[C@@H](O)[C@](C)([NH3+])[CH-]O
0, 119 ± 3, 131 ± 3, 413 ± 3

CC(C)=C1CC1C=O < C#CC(=C)C(C)(C)O < C=C(C)C1=C(CO)C1 < CC1(C)OCC2=C1C2
0, 28 ± 2, 104 ± 2, 172 ± 2

C=C(CN(C)C=O)OC < CO[C@@]12C[C@@H](O1)N(C)C2 < COC1([O-])CC=[N+](C)C1
0, 108 ± 3, 147 ± 3

C/C(Cl)=C\C=N\N < C[C@]1(Cl)[C@@H]2[C@H]1N2N < C[C@@]1(Cl)[C-]2[C@@H]1N2[NH3+]
0, 220 ± 2, 426 ± 2